Isomers by computed energy, kJ/mol (electronic energies, gas phase; best shapes found; machine-learned potential, ±2 kJ/mol)

CC(C)C(N)=O  0
CC(=O)C(C)N  71
CC(C)OC=N  92
CC(C)(O)C=N  95
C=C(C)C(N)O  118
CC1(C)OC1N  146

N[C@@H]1OCOP(Cl)[C@@H]1N  0
N/C=C/OCOP(N)Cl  36
N/C(=P\Cl)C(N)OCO  80

C[C@@H](N)[C@](C)(Cl)C=O  0
C[C@@H](N)[C@@H](Cl)CC=O  7
C[C@@H](N)[C@@]1(Cl)C[C@H]1O  71

O=C(O)CCS(=O)[O-]  0
O=S(O)C/C=C(\[O-])O  114
O=S(O)C/C=C(/[O-])O  131

CSC1=[S+]N=C([O-])C1  0
CS(=O)/C(S)=C\C#N  24
C[S+](O)/C([S-])=C\C#N  38
CS(=O)C(=S)CC#N  40
C=S1=[O+]C(=N)CC=1[S-]  126
C=S(=[OH+])=C([S-])CC#N  165
CSOS[C]CC#N  187
CS(=O)C(=S)C1C=N1  199

C=C(C)C1=CC=NBC1  0
CC1=C2CBN=CC2C1  60
B=NCC1C=C(C)C1=C  101
B/N=C\C1CC(=C)C1=C  121